Easiest reactions found, calculated (gas phase, no zero-point energy; reactants and products apart; machine-learned potential, ±0.5 kcal/mol)

reaction, barrier, reaction energy (kcal/mol)
C=NC[N+](=O)[O-].N>>C=N/C=[N+](\[O-])O.N  29  11